Ring closure (ring of 4), calculated barrier and reaction energy (gas phase, electronic energies; closed-shell steps only; machine-learned potential, ±0.6 kcal/mol)

barrier, reaction energy in kcal/mol
ClC12CCC=C1C=CCS2 → Cl[C@]12CC[C@@H]3C1=C[C@@H]3CS2: 74, +59
C=C(C#CN)C(=O)F → NC#CC1=C(F)OC1: 61, +38
C=NC1=COCC12CN2 → C1N=C2[C@H]1OC[C@]21CN1: 44, +24
C=C/C(=N\C)C(C)(C)S → CN1CC=C1C(C)(C)S: 59, +14
CC(F)C(O)=C=NCN → CC(F)/C(O)=C1\[N-]C[NH2+]1: 40, +35
CCN1SC1C#COCF → CC[N+]12SC1[C-]=C2OCF: 53, +50